Lowest calculated barriers found (electronic energies, gas phase; products apart; closed-shell steps only; from a machine-learned potential, ±0.6 kcal/mol)

**CCN(C)C1CCBO1**
→ BOC(C=C)N(C)CC: activation energy 66.5 kcal/mol, ΔE 29.1 kcal/mol
→ B1CC=CO1.CCNC: activation energy 71.4 kcal/mol, ΔE 23.8 kcal/mol
→ C=C.CNC1CCBO1: activation energy 71.7 kcal/mol, ΔE 22.7 kcal/mol  (loss of ethylene)


**C=C=C=C(C)C(=O)C(=O)F**
→ C=C(C#CC)C(=O)F.[C-]#[O+]: activation energy 41.1 kcal/mol, ΔE -10.9 kcal/mol  (loss of carbon monoxide)
→ C=C(C#CC)C(=O)C(=O)F: activation energy 66.0 kcal/mol, ΔE -6.5 kcal/mol  ([1,5] hydrogen shift)
→ C[C@@]12C#CC[C@@](F)(O1)C2=O: activation energy 79.2 kcal/mol, ΔE 50.5 kcal/mol


**C=CC(C)(O)C=N**
→ C#C.C/C(O)=C/N: activation energy 68.0 kcal/mol, ΔE 38.2 kcal/mol  (loss of acetylene)
→ C=CC(=C)C=N.O: activation energy 71.0 kcal/mol, ΔE 13.1 kcal/mol  (loss of water)
→ C=C=C(C)C=N.O: activation energy 75.2 kcal/mol, ΔE 22.3 kcal/mol  (loss of water)
→ C=CC(C)=C=N.O: activation energy 82.7 kcal/mol, ΔE 18.1 kcal/mol  (loss of water)
→ C=CC(C)=O.[C-]#[NH+].[H][H]: activation energy 87.7 kcal/mol, ΔE 47.5 kcal/mol
→ C.C=CC(=O)C=N: activation energy 88.9 kcal/mol, ΔE 10.8 kcal/mol  (loss of methane)
→ C=CC(C)=O.C=N: activation energy 91.2 kcal/mol, ΔE 15.8 kcal/mol